Isomers by computed energy, eV (gas phase, electronic energies; best shapes found)

CC1=CC(C)=NCC1N  0.00
CC1=C[C@H](C)[C@H](N)C=N1  0.23 ± 0.03
CC1=C(N)CN2[C@H](C)[C@@H]12  0.81 ± 0.03
C/C=C/C(C)=N\CC=N  0.89 ± 0.03
C=N/C(C)=C\C(C)=C/N  1.01 ± 0.03
C=NC(C)/C=C(/C)C=N  1.07 ± 0.03

C[Si@H]1CC=C[C@]2(Br)CCC[C@H]12  0.00
C[Si@H]1C[C@H]2C[C@]23[C@@H](Br)CC[C@H]13  0.39 ± 0.03
C[Si@]12CC[C@H]1[C@]1(Br)CCC[C@@H]12  0.58 ± 0.03
CCC[C@H]1C(Br)=CC=C[Si@@H]1C  0.62 ± 0.03

C/C(C=S)=N/N[SiH3]  0.00
CC1SNN=C1[SiH3]  0.26 ± 0.02
C/C(=C\[S-])[N+](=N)[SiH3]  0.62 ± 0.02
CC([SiH3])(C=S)N=N  0.88 ± 0.02
C[C@]1(N=N)[SiH2][C@H]1S  1.34 ± 0.02

C/C=C(\F)C=O  0.00
C=C/C(F)=C\O  0.50 ± 0.02
CC1OC=C1F  1.36 ± 0.02

CC(C)(C)CC(=N)C#N  0.00
CC(C)(C)/C=C\[C]N=N  2.55 ± 0.03
CC(C)(C)C=C=C=NN  2.57 ± 0.03
CC(C)(C)CC#CN=N  2.64 ± 0.03

C=C/N=C1\CCC(C)S1  0.00
C/C=N\C1=CCC(C)S1  0.21 ± 0.03
C=C/N=C(/S)C/C=C/C  0.92 ± 0.03

C[C@H]([SiH2]Br)[C@H]1C=N1  0.00
[C-]#[N+]CC(C)([SiH3])Br  0.61 ± 0.02
C[C@]([SiH3])(Br)[C@H]1C=N1  1.47 ± 0.02
[SiH3][C@@H](CBr)[C@H]1C=N1  1.52 ± 0.02

C/C=C\C(C)C(=O)O  0.00
CC/C=C/C(=O)OC  0.35 ± 0.01
CC/C=C\C(=O)OC  0.43 ± 0.01
COC(=O)[C@H]1C[C@H]1C  0.61 ± 0.01
C/C=C\C=C(/O)OC  1.34 ± 0.01
CC/C=C\C1(O)CO1  1.83 ± 0.01

CC[C@]1([C@@H](C)CCO)CS1  0.00
C/C=C(\CS)C(C)CCO  0.13 ± 0.03
CC/C(=C/S)C(C)CCO  0.14 ± 0.03
C/C=C(/CS)C(C)CCO  0.21 ± 0.03

FC1=CC(S)NC=N1  0.00
FC1=NCNC(S)=C1  0.04 ± 0.02
FC1=NC(S)NC=C1  0.06 ± 0.02
FC1=NC=NC(S)C1  0.08 ± 0.02
FC1=NCN[C@H]2S[C@@H]12  0.28 ± 0.02
N=C/N=C(F)\C=C\S  0.61 ± 0.03